Calculated reaction path (gas phase, no zero-point energy; ±0.6 kcal/mol)

CC[C@]1(C)[C@H](N)C[C@H]1O → CC[C@H](C)[C@H](N)CC=O

Start (Å)
C -1.85 1.40 0.91
C -1.46 0.25 -0.02
C 0.04 0.12 -0.21
C 0.64 1.31 -0.95
C 0.57 -1.20 -0.85
N -0.33 -2.33 -0.65
C 1.70 -1.23 0.20
C 0.86 -0.26 1.05
O 1.58 0.74 1.76
H -1.59 2.37 0.49
H -2.92 1.40 1.10
H -1.35 1.31 1.87
H -1.94 0.39 -0.99
H -1.83 -0.68 0.39
H 0.49 2.25 -0.41
H 1.71 1.19 -1.12
H 0.15 1.42 -1.92
H 0.90 -1.09 -1.89
H -1.12 -2.28 -1.29
H 0.15 -3.19 -0.85
H 1.93 -2.20 0.63
H 2.61 -0.75 -0.15
H 0.23 -0.80 1.75
H 1.28 1.60 1.45

Saddle point (Å), 75 kcal/mol above the start
C -1.81 1.55 0.87
C -1.45 0.35 -0.00
C 0.04 0.20 -0.23
C 0.69 1.38 -0.95
C 0.57 -1.13 -0.79
N -0.37 -2.23 -0.61
C 1.72 -1.28 0.21
C 1.03 -0.46 1.28
O 1.64 0.53 1.96
H -1.56 2.49 0.39
H -2.88 1.56 1.08
H -1.29 1.51 1.83
H -1.95 0.44 -0.97
H -1.82 -0.56 0.46
H 0.55 2.32 -0.43
H 1.76 1.22 -1.08
H 0.24 1.47 -1.94
H 0.90 -1.01 -1.83
H -1.16 -2.13 -1.24
H 0.08 -3.10 -0.84
H 1.96 -2.31 0.50
H 2.62 -0.77 -0.11
H 0.22 -1.00 1.78
H 0.75 0.73 0.99

Product (Å), -11 kcal/mol from the start
C -2.12 1.93 -0.24
C -1.53 0.56 -0.55
C -0.13 0.32 0.03
C 0.85 1.39 -0.44
C 0.38 -1.08 -0.33
N -0.51 -2.10 0.23
C 1.79 -1.35 0.20
C 1.91 -1.06 1.67
O 2.75 -0.33 2.14
H -1.59 2.72 -0.75
H -3.16 1.98 -0.54
H -2.07 2.13 0.83
H -1.49 0.41 -1.64
H -2.21 -0.20 -0.16
H 0.49 2.39 -0.20
H 1.82 1.28 0.04
H 0.99 1.34 -1.52
H 0.43 -1.13 -1.43
H -1.45 -2.01 -0.13
H -0.19 -3.02 -0.05
H 2.01 -2.42 0.05
H 2.54 -0.78 -0.33
H 1.16 -1.55 2.32
H -0.21 0.37 1.12

Bond lengths, start to saddle to product (Å; atoms in order): C3-C8 1.55, 1.92, 2.96; O9-H24 0.96, 1.33, 3.21; C3-H24 2.55, 1.50, 1.10